Calculated barriers for different R in [R]C=CO[Si](C)(C)C ([1,3] shift of a group) (gas phase, no zero-point energy; lowest routes found; ±3 kJ/mol)

R = cyclopropyl: C[Si](C)(C)O/C=C/C1CC1 → C[Si](C)(C)C(C=O)C1CC1

| R | barrier (kJ/mol) | reaction energy (kJ/mol) |
|---|---|---|
| hydroxymethyl | 207 | +56 |
| dihydroxyboryl | 215 | +64 |
| dimethylamino | 208 | +84 |
| mercapto | 190 | +55 |
| methoxy | 205 | +70 |
| cyclopropyl | 202 | +64 |
| formyl | 214 | +76 |